Retro-[4+2] cycloaddition: 6 computed examples (electronic energies, gas phase; products apart; closed-shell steps only; ±0.6 kcal/mol)

(barrier, reaction energy; kcal/mol)
O=C1N=C=CNO1 | N#CC=N.O=C=O | 1.1 | -99.6
O=C1N=C=CNO1 | C#CN=C=O.N=O | 25.2 | 11.4
OC1=C(C[SiH3])SCOC1 | C=C(O)C(=S)C[SiH3].C=O | 35.2 | 18.0
CC1(F)CC=C=C(O)C1 | C=C(C)F.C=CC#CO | 60.4 | 32.0
SC1CN=CNC1 | C=CS.C=NC=N | 61.3 | 42.9
CC[C@H]1C=N/C(=C\F)[C@H](C)O1 | CC/C=C/N=C=CF.CC=O | 66.5 | 41.7